Computed reactions and their energies (electronic energies, gas phase; reactants and products apart)

Start: O=C(O)C(O)/C=C/O

| product | reaction energy (kJ/mol) | kind |
|---|---|---|
| O/C=C/[C@@]1(O)O[C@@H]1O | 132 ± 1 |  |
| O=C1O[C@@H](O)C[C@@H]1O | -51 ± 1 |  |
| O.O=C/C=C/O.[C-]#[O+] | 92 ± 1 |  |
| O=C[C@@H]1[C@H](O)C1(O)O | 115 ± 1 |  |
| O=C[C@@H]1[C@@H](O)C1(O)O | 127 ± 1 |  |
| C=CO.O=CC(=O)O | 87 ± 1 |  |
| O/C=C/CO.O=C=O | -17 ± 1 | loss of carbon dioxide |

---

Start: CC[C@@]12C[C@@H]1[C@H]2OC

| product | reaction energy (kJ/mol) | kind |
|---|---|---|
| C=C/C(=C/OC)CC | -118 ± 1 |  |
| CCC1=C(OC)CC1 | -93 ± 1 |  |
| CCC1CC=C1OC | -94 ± 1 |  |

---

Start: C[C@@H]1CN[C@H](F)C1

| product | reaction energy (kJ/mol) | kind |
|---|---|---|
| CC1CC=NC1.F | 50 ± 2 | loss of hydrogen fluoride |
| CC1C=CNC1.F | 77 ± 2 | loss of hydrogen fluoride |
| C[C-]1C[NH2+]C(F)C1 | 330 ± 2 | hydrogen shift |
| CC(CF)CC=N | 57 ± 2 |  |
| C=NC(F)CCC | 65 ± 2 |  |

---

Start: OC1C=C(CCl)O1

| product | reaction energy (kJ/mol) | kind |
|---|---|---|
| O=C(/C=C/O)CCl | -103 ± 2 | ring opening |
| C#CCCl.O=CO | 16 ± 2 | retro-[2+2] cycloaddition |

---

Start: N[C@@]12CSN1[C@H]2S

| product | reaction energy (kJ/mol) | kind |
|---|---|---|
| NC1(S)C=NSC1 | -142 ± 2 |  |
| N=C1CSNC1S | -118 ± 2 |  |
| C=C(N)C(S)N=S | 3 ± 9 |  |
| NC1(CS)N=C1S | -41 ± 2 |  |
| [NH3+][C-]1CSN1C=S | 121 ± 2 |  |

---

Start: C[C@@]12N[C@]1(C(=O)Cl)[C@H]2Cl

| product | reaction energy (kJ/mol) | kind |
|---|---|---|
| CC(=N)/C(=C/Cl)C(=O)Cl | -151 ± 3 |  |
| C/C(=C\Cl)C(=N)C(=O)Cl | -158 ± 3 |  |
| CC1=N/C(=C(\O)Cl)C1Cl | -58 ± 3 |  |
| CC1=CC(Cl)(C(=O)Cl)N1 | -94 ± 3 |  |
| CC1(C(Cl)Cl)NC1=C=O | 23 ± 3 |  |

---

Start: N#CO[Si@@]1(N)O[C@H]1Cl

| product | reaction energy (kJ/mol) | kind |
|---|---|---|
| N#CO[Si](N)(Cl)C=O | -117 ± 2 |  |
| N[Si@]1(N=C=O)O[C@H]1Cl | -106 ± 2 | [1,3] shift of a group |

---

Start: C/C(C=S)=C\N.FC1CC1=S

| product | reaction energy (kJ/mol) | kind |
|---|---|---|
| CC1=CSS[C@@]2(C[C@H]2F)[C@H]1N | -189 ± 3 | [4+2] cycloaddition |
| C[C@@](C=N)(C=S)S[C@@H]1C[C@H]1F | -92 ± 3 | addition |
| C[C@@H](C=S)[C@@H](N)SC1=C[C@@H]1F | -26 ± 3 | addition |
| C/C(=C/S)[C@@H](N)[C@@]1(F)CC1=S | -57 ± 3 | addition |
| C/C(=C/SC1(F)CC1=S)CN | -41 ± 3 | addition |